Calculated reaction energies (gas phase, no zero-point energy; products apart; closed-shell steps only; machine-learned potential, ±0.7 kcal/mol)

O=C(C[N+](=O)[O-])C(O)C1CCC1
→ O=C1C[N+]([O-])(O)OC1C1CCC1: reaction energy 37 kcal/mol
→ O=NOCC(=O)C(O)C1CCC1: reaction energy 0 kcal/mol  ([1,2] shift of a group)
NC(=O)CC(=O)C(O)c1ccc(N)cc1
→ NC(=O)CC(=O)C=O.Nc1ccccc1: reaction energy 23 kcal/mol
→ N=C1C=CC(C(O)C(=O)CC(N)=O)=CC1: reaction energy 28 kcal/mol  (hydrogen shift)
→ CC(=O)C(O)c1ccc(N)cc1.N=C=O: reaction energy 16 kcal/mol  (loss of isocyanic acid)
COC(=S)C(=O)P
→ COC(=[SH+])C([O-])=P: reaction energy 32 kcal/mol  ([1,4] hydrogen shift)
→ COC(=S)C(O)=P: reaction energy -2 kcal/mol  ([1,3] hydrogen shift)
→ CSC(=O)C(=O)P: reaction energy -14 kcal/mol  ([1,3] shift of a group)
→ COC(=S)C1OP1: reaction energy 3 kcal/mol
C/C=C(/CO)SSCF
→ CCC(=S)CO.FC=S: reaction energy 18 kcal/mol
→ C=CC(=S)CO.FCS: reaction energy 23 kcal/mol
→ CCC1(SSCF)CO1: reaction energy 10 kcal/mol
→ C/C=C(\S)CO.FC=S: reaction energy 21 kcal/mol
→ C=CC(=C)SSCF.O: reaction energy 12 kcal/mol  (loss of water)
COc1ccc(CC(=O)C(O)OC(C)=O)cc1
→ CC(=O)OC=O.COc1ccc(CC=O)cc1: reaction energy 19 kcal/mol
COC(O)(O)C(=O)[SiH](C)C
→ CO.C[SiH](C)C(=O)C(=O)O: reaction energy 8 kcal/mol  (loss of methanol)
→ COC(=O)C(=O)[SiH](C)C.O: reaction energy 3 kcal/mol  (loss of water)
→ C=O.C[SiH](C)C(O)=C(O)O: reaction energy 26 kcal/mol  (loss of formaldehyde)
→ COC(O)(O)[SiH](C)C.[C-]#[O+]: reaction energy 7 kcal/mol  (loss of carbon monoxide)
C/C(F)=N\C#CSBr
→ C/C(F)=N\C(Br)=C=S: reaction energy -6 kcal/mol  ([1,3] shift of a group)
→ C=C(F)/N=C/[C]SBr: reaction energy 13 kcal/mol  ([1,4] hydrogen shift)
→ C=C(F)N=C=CSBr: reaction energy 0 kcal/mol  ([1,5] hydrogen shift)
→ FC1CN1C#CSBr: reaction energy 30 kcal/mol
C[C@@H](O)[C@@H](O)OC(C)(C)C=N
→ CC(C)(O)C=N.CC(O)C=O: reaction energy 11 kcal/mol
→ C[C@@H](O)[C@H]1O[C@@H](N)C(C)(C)O1: reaction energy -11 kcal/mol
→ CC(C)=CN.CC(O)C(=O)O: reaction energy -7 kcal/mol
→ CC(OC(C)(C)C=N)C(O)O: reaction energy 2 kcal/mol